Calculated barriers (gas phase, no zero-point energy; ±0.6 kcal/mol)

reactant: CO[CH:1](C)[B:2](C)C[SH:3]
product: CO[CH2:1]C.C[B:2]1C[S:3]1
bonds: broken C1-B2, S3-H4; formed C1-H4, B2-S3
barrier: 37.3 kcal/mol

reactant: COC(C)[B:1](C)[CH2:2][SH:3]
product: COC(C)[BH-:1](C)[S+:3]=[CH2:2]
bonds: broken B1-C2, S3-H4; formed B1-S3, B1-H4
barrier: 44.9 kcal/mol

reactant: CB(CS)[CH:2]([O:1]C)[CH3:3]
product: CB(CS)[CH:2]=[CH2:3].C[OH:1]
bonds: broken O1-C2, C3-H4; formed O1-H4
barrier: 65.5 kcal/mol